[R]CC(O)(S)OC (loss of methanol): computed barriers for 6 substituents R (gas phase, electronic energies; products apart; lowest routes found; machine-learned potential, ±0.6 kcal/mol)

R = chloro: COC(O)(S)CCl → CO.O=C(S)CCl

R,barrier relative to R = H / kcal/mol,reaction energy / kcal/mol
chloro,0,7
H,0,4
2-hydroxyethyl,2,3
ethyl,1,3
4-fluorophenyl,-2,6
4-methoxyphenyl,-2,5
(R = H: 42 kcal/mol)